[1,3] hydrogen shift, calculated barrier and reaction energy (electronic energies, gas phase; closed-shell steps only; from a machine-learned potential)

(barrier, reaction energy; kcal/mol)
C/N=C(\C=O)C(C)Cl>>CN/C(C=O)=C(\C)Cl  62.7 ± 0.6  -3.3 ± 0.6
CCC(O)=C=S>>CCC(=O)C=S  49.3 ± 2.0  -17.5 ± 0.4
CC(=O)Cc1ccon1>>C/C(O)=C\c1ccon1  62.9 ± 0.6  8.3 ± 0.6
C=C(O)C(C)(N)CC(C)=O>>CC(=O)CC(C)(N)C(C)=O  62.3 ± 0.7  -10.3 ± 0.7
CC1(OCC=O)NS1>>CC1(O/C=C/O)NS1  71.4 ± 0.6  13.5 ± 0.6
N=COCC=O>>N=CO/C=C/O  70.4 ± 0.4  10.2 ± 0.4
CC(C)C(C)(N)C#CCC=N>>CC(C)C(C)(N)C#C/C=C/N  61.8 ± 0.8  -3.6 ± 0.8
C=CC(=O)COBC>>C=C/C(O)=C\OBC  68.6 ± 0.6  9.2 ± 0.6
O=C=C=C(O)Br>>O=C=CC(=O)Br  33.0 ± 0.4  -28.1 ± 0.4
C[C@@]12CC[C@@](C)(NC1=N)OC2>>C[C@@]12CC[C@@](C)(N=C1N)OC2  48.5 ± 0.8  -0.5 ± 0.8